Substituent effects on [R]C=C[N+](=O)[O-] with hydrogen chloride, computed (gas phase, no zero-point energy; reactants and products apart; closed-shell steps only; lowest routes found)

R = difluoromethyl: Cl.O=[N+]([O-])/C=C/C(F)F → O=N/C=C/C(F)F.OCl

barrier, reaction energy (kcal/mol)
- hydroxymethyl  59.4 ± 2.1  36.6 ± 0.6
- aminomethyl  59.1 ± 2.1  34.9 ± 0.6
- difluoromethyl  57.1 ± 2.1  34.4 ± 0.6
- hydroxy  57.6 ± 2.1  32.2 ± 0.5
- dimethylphosphino  57.0 ± 2.1  36.6 ± 0.6